Computed barriers and reaction energies (electronic energies, gas phase; reactants and products apart; closed-shell steps only)

O=C(O)[C:1]1(F)[NH:2]C[N:3]1C=[S:4] → O=C(O)/[C:1](F)=[N:2]\C/[N:3]=C\[SH:4] (rearrangement): broken C1–N3, N2–H5; formed S4–H5; barrier 39 ± 1 kcal/mol   energy change 5 ± 1 kcal/mol

O=C(O)[C:1]1([F:2])N(C=S)C[NH:3]1 → O=C(O)[C:1]1=[N:3]CN1C=S.[FH:2] (loss of hydrogen fluoride): broken C1–F2, N3–H4; formed F2–H4; barrier 42 ± 1 kcal/mol   energy change 14 ± 1 kcal/mol

O=C(O)[C:1]1(F)[NH:2]C[N:3]1C=[S:4] → O=C(O)/[C:1](F)=[N:2]/C/[N:3]=C\[SH:4] (rearrangement): broken C1–N3, N2–H5; formed S4–H5; barrier 44 ± 1 kcal/mol   energy change 3 ± 1 kcal/mol

O=[C:1](O)[C:2]1([F:3])N(C=[S:6])[CH2:5][NH:4]1 → [O-][C:1](O)([C:2]([N+]1=C[S:6][CH2:5]1)=[NH:4])[F:3] (rearrangement): broken C2–F3, N4–C5; formed C1–F3, C5–S6; barrier 51 ± 1 kcal/mol   energy change 34 ± 1 kcal/mol


FC#[C:1][CH:2]1CC[CH2:3]1 → F[C][C:1]1=[CH:2]CC[CH2:3]1 ([1,2] shift of a group): broken C2–C3; formed C1–C3; barrier 59 ± 1 kcal/mol   energy change -1 ± 1 kcal/mol

FC#C[CH:1]1C[CH2:3][CH2:2]1 → FC#C[CH2:1]C[CH:3]=[CH2:2] (rearrangement): broken C1–C2, C3–H4; formed C1–H4; barrier 72 ± 1 kcal/mol   energy change -3 ± 1 kcal/mol


C[C:2](N=[CH2:1])(C(F)=S)[CH2:3]N=[O:4] → C/[C:2](=N\[CH2:1][O:4]N=[CH2:3])C(F)=S ([3,3] sigmatropic shift): broken C2–C3; formed C1–O4; barrier 31 ± 1 kcal/mol   energy change -12 ± 1 kcal/mol

C[C:2](N=[CH2:1])(C(F)=S)[CH2:3]N=[O:4] → C/[C:2](=N/[CH2:1][O:4]N=[CH2:3])C(F)=S ([3,3] sigmatropic shift): broken C2–C3; formed C1–O4; barrier 32 ± 1 kcal/mol   energy change -12 ± 1 kcal/mol

CC(C(F)=S)([N:2]=[CH2:1])[CH2:3]N=[O:4] → CC1(C(F)=S)[NH:2][CH2:1][O:4]N=[CH:3]1 (rearrangement): broken C3–H5; formed C1–O4, N2–H5; barrier 42 ± 1 kcal/mol   energy change -26 ± 1 kcal/mol

C=N[C:1](C(F)=S)([CH3:2])[CH2:3]N=[O:4] → C=N[C:1](C(F)=S)=[CH2:2].N(=[CH2:3])[OH:4] (fragmentation): broken C1–C3, C2–H5; formed O4–H5; barrier 48 ± 1 kcal/mol   energy change 6 ± 1 kcal/mol

C=NC(C)(C(F)=S)[CH2:1]N=[O:2] → C=NC(C)(C(F)=S)/[CH:1]=N/[OH:2] ([1,3] hydrogen shift): broken C1–H3; formed O2–H3; barrier 61 ± 1 kcal/mol   energy change -15 ± 1 kcal/mol


CN(C)C(/C=C(/[NH2:1])[SH:2])C(=O)O → CN(C)C(/C=C(/[NH3+:1])[S-:2])C(=O)O ([1,3] hydrogen shift): broken S2–H3; formed N1–H3; barrier 33 ± 1 kcal/mol   energy change 19 ± 1 kcal/mol


CC1=C(Br)[N:1](C)[C@@H:2]2[CH2:3][Si@H:4]12 → CC(/C(Br)=[N:1]/C)=[SiH:4]/[CH:2]=[CH2:3] (rearrangement): broken N1–C2, C3–Si4; barrier 51 ± 1 kcal/mol   energy change 7 ± 1 kcal/mol

C[C:1]1=C(Br)[N:2](C)[C@H:3]2[Si@@H]1[CH2:4]2 → C[CH:1](/C(Br)=[N:2]/C)[SiH]1[CH:3]=[CH:4]1 (rearrangement): broken N2–C3, C4–H5; formed C1–H5; barrier 74 ± 1 kcal/mol   energy change 7 ± 1 kcal/mol


CC/C(=C/[SH:1])C(C)=[O:2] → CC/C(C=[S:1])=C(\C)[OH:2] ([1,5] hydrogen shift): broken S1–H3; formed O2–H3; barrier 4 ± 1 kcal/mol   energy change -1 ± 1 kcal/mol

CC/C(=C/S)C([CH3:1])=[O:2] → CC/C(=C/S)C(=[CH2:1])[OH:2] ([1,3] hydrogen shift): broken C1–H3; formed O2–H3; barrier 66 ± 1 kcal/mol   energy change 14 ± 1 kcal/mol

CC/[C:1](C(=O)[CH3:3])=[CH:2]/S → CC[C:1]1([CH2:2]S)C(=O)[CH2:3]1 (rearrangement): broken C3–H4; formed C1–C3, C2–H4; barrier 79 ± 2 kcal/mol   energy change 28 ± 1 kcal/mol


C[C:1]1(Br)C2=C(CN2)[S:2]1 → C/[C:1](Br)=C1/NCC1=[S:2] (ring opening): broken C1–S2; barrier 19 ± 2 kcal/mol   energy change -41 ± 1 kcal/mol

CC1(Br)SC2=C1[NH:1][CH2:2]2 → CC1(Br)SC(=[CH2:2])C1=[NH:1] (ring opening): broken N1–C2; barrier 27 ± 1 kcal/mol   energy change -52 ± 1 kcal/mol

C1NC2=C1S[C:2]2([CH3:1])[Br:3] → C1NC2=C1S[C:2]2=[CH2:1].[BrH:3] (loss of hydrogen bromide): broken C1–H4, C2–Br3; formed Br3–H4; barrier 58 ± 1 kcal/mol   energy change 27 ± 1 kcal/mol

CC1(Br)S[C:1]2=[C:2]1[NH:3]C2 → C[C@@]1(Br)S[C@@:1]23C[N:3]2[C@@H:2]13 (rearrangement): broken N3–H4; formed C1–N3, C2–H4; barrier 62 ± 1 kcal/mol   energy change -3 ± 1 kcal/mol


CCCS[PH:2]C.F/N=C1[NH+]=[C-:1]/1 → CCCS[P:2](C)[CH:1]1N/C1=N/F (addition): broken P2–H3; formed C1–P2, C1–H3; barrier 7 ± 1 kcal/mol   energy change -69 ± 1 kcal/mol


CCC(C[C:2]#[CH:1])C[OH:3] → CCC1C[C:2](=[CH2:1])[O:3]C1 (rearrangement): broken O3–H4; formed C1–H4, C2–O3; barrier 58 ± 1 kcal/mol   energy change -28 ± 1 kcal/mol

CCC(C[C:2]#[CH:1])C[OH:3] → CCC1C[CH:2]=[CH:1][O:3]C1 (rearrangement): broken O3–H4; formed C1–O3, C2–H4; barrier 79 ± 1 kcal/mol   energy change -28 ± 1 kcal/mol

C#CC[CH:1](CC)[CH2:2][OH:3] → C#CC[CH2:1]CC.[CH2:2]=[O:3] (loss of formaldehyde): broken C1–C2, O3–H4; formed C1–H4; barrier 93 ± 1 kcal/mol   energy change 19 ± 1 kcal/mol


CCN1N(F)[CH:4]=C[O:3][O:2][CH2:1]1 → CCN(N(F)[CH2:4]C=[O:3])[CH:1]=[O:2] (rearrangement): broken C1–H5, O2–O3; formed C4–H5; barrier 14 ± 2 kcal/mol   energy change -81 ± 1 kcal/mol

C[CH2:1][N:2]1COO[CH:3]=C[N:4]1F → C/[CH:1]=[N:2]/COO[CH2:3]/C=[N:4]/F (rearrangement): broken C1–H5, N2–N4; formed C3–H5; barrier 47 ± 1 kcal/mol   energy change -20 ± 1 kcal/mol


O=C(C(O)=[NH:1])[OH:2] → O=C(C(O)=[NH2+:1])[O-:2] ([1,4] hydrogen shift): broken O2–H3; formed N1–H3; barrier 22 ± 1 kcal/mol   energy change 20 ± 1 kcal/mol

O=C(O)C(=[NH:1])[OH:2] → O=C(O)C([NH2:1])=[O:2] ([1,3] hydrogen shift): broken O2–H3; formed N1–H3; barrier 38 ± 1 kcal/mol   energy change -16 ± 1 kcal/mol

O[C:3](C(=[NH:1])[OH:2])=[O:4] → O[C:3]1([OH:4])C(=[O:2])[NH:1]1 (rearrangement): broken O2–H5; formed N1–C3, O4–H5; barrier 51 ± 1 kcal/mol   energy change 44 ± 1 kcal/mol

O=C(O)[C:2](=[NH:1])[OH:3] → O=C(O)[C:2]#[N:1].[OH2:3] (loss of water): broken N1–H4, C2–O3; formed O3–H4; barrier 70 ± 1 kcal/mol   energy change 16 ± 1 kcal/mol


CC(N)C1=C[CH2:1][CH2:2]1 → CC(N)C(C=[CH2:1])=[CH2:2] (ring opening): broken C1–C2; barrier 37 ± 1 kcal/mol   energy change -9 ± 1 kcal/mol

C1=C([CH:2]([CH3:1])[NH2:3])CC1 → C1=C([CH:2]=[CH2:1])CC1.[NH3:3] (loss of ammonia): broken C1–H4, C2–N3; formed N3–H4; barrier 72 ± 1 kcal/mol   energy change 13 ± 1 kcal/mol

CC(N)[C:1]1=[CH:2][CH2:3][CH2:4]1 → CC(N)[C:1]#[CH:2].[CH2:3]=[CH2:4] (retro-[2+2] cycloaddition): broken C1–C4, C2–C3; barrier 79 ± 2 kcal/mol   energy change 33 ± 1 kcal/mol

C[CH:1]([NH2:2])[C:3]1=CCC1 → C1=[CH:3]CC1.C[CH:1]=[NH:2] (fragmentation): broken C1–C3, N2–H4; formed C3–H4; barrier 105 ± 1 kcal/mol   energy change 22 ± 1 kcal/mol